Calculated reactions, lowest barriers found (gas phase, no zero-point energy; reactants and products apart; closed-shell steps only; from a machine-learned potential)

reaction, reaction energy, barrier (kJ/mol)
FCC1C[SiH2]1 -> C=CC[SiH2]F | -253 ± 1 | 105 ± 2
FCC1C[SiH2]1 -> C=C1C[SiH2]1.F | 86 ± 2 | 275 ± 2
FCC1C[SiH2]1 -> C=C[SiH2]CF | -33 ± 2 | 283 ± 2
FCC1C[SiH2]1 -> C1[C@@H]2[SiH2][C@@H]12.F | 91 ± 2 | 298 ± 2
FCC1C[SiH2]1 -> FC1CC[SiH2]1 | -40 ± 2 | 320 ± 2
CCP(Cl)C(C)=O -> C=C.CC(=O)PCl | 141 ± 2 | 243 ± 2
CCP(Cl)C(C)=O -> C=C(O)P(Cl)CC | 39 ± 2 | 287 ± 2
CCP(Cl)C(C)=O -> CC(=O)P(C)CCl | 70 ± 2 | 329 ± 2
CCP(Cl)C(C)=O -> C/C=P\Cl.CC=O | 110 ± 2 | 446 ± 2
CN(N)[SiH2]C=S -> CN(N)[SiH]1CS1 | -95 ± 2 | 196 ± 2
CN(N)[SiH2]C=S -> CN[SiH](N)C=S | -229 ± 2 | 238 ± 2
CN(N)[SiH2]C=S -> CN1NSC[SiH2]1 | -39 ± 2 | 239 ± 2
CN(N)[SiH2]C=S -> C[NH+](N)/[SiH]=C/[S-] | 87 ± 2 | 292 ± 2
CN(N)[SiH2]C=S -> C=N[SiH2]C=S.N | -12 ± 2 | 304 ± 2
C=C1SC=C1N.FC1=C(S)CO1 -> C[C@@]1([C@@]2(F)OCC2=S)SC=C1N | -178 ± 4 | 71 ± 4
C=C1SC=C1N.FC1=C(S)CO1 -> NC1=CS[C@@H]1C[C@@]1(F)OCC1=S | -157 ± 4 | 100 ± 4
C=C1SC=C1N.FC1=C(S)CO1 -> NC1=C2C[C@@]3(F)OC[C@@]3(S)[C@@H]1S2 | -71 ± 4 | 141 ± 4
C=C1SC=C1N.FC1=C(S)CO1 -> NC1=C2C[C@@]3(F)OC[C@@]3(S)[C@H]1S2 | -70 ± 4 | 142 ± 4
C[C@@H]1C=CC[C@H](O)C1 -> C=CCC(C)CC=O | 55 ± 1 | 251 ± 1
C[C@@H]1C=CC[C@H](O)C1 -> C[C@H]1C[C@@H]2CC[C@H]1O2 | -10 ± 1 | 318 ± 1
C[C@@H]1C=CC[C@H](O)C1 -> C.OC1C=CC=CC1 | 79 ± 1 | 344 ± 1
C[C@@H]1C=CC[C@H](O)C1 -> CC(C)/C=C\CC=O | 54 ± 1 | 376 ± 1
C[C@@H]1C=CC[C@H](O)C1 -> C/C=C\C(C)CC=O | 51 ± 1 | 381 ± 1
CCSC(=C=N)CO -> C=C(C#N)SCC.O | -55 ± 2 | 192 ± 2
CCSC(=C=N)CO -> C=O.CCSC#CN | 130 ± 2 | 194 ± 2
CCSC(=C=N)CO -> CC=S.NC#CCO | 151 ± 2 | 204 ± 2
CCSC(=C=N)CO -> C=C.N=CC(=S)CO | 69 ± 2 | 226 ± 2
CCSC(=C=N)CO -> CCSC(C#N)CO | -97 ± 2 | 271 ± 2
CCSC(=C=N)CO -> CCSC1(CO)C=N1 | 77 ± 2 | 274 ± 2
CCSC(=C=N)CO -> CC.N#CC(=S)CO | -4 ± 2 | 289 ± 2
CCSC(=C=N)CO -> CCSC1=C(N)OC1 | 4 ± 2 | 307 ± 3
CCSC(=C=N)CO -> C=O.CCSC=C=N | 89 ± 2 | 388 ± 2
CCC(=N)NC -> CC/C(N)=N\C | 9 ± 2 | 193 ± 2
CCC(=N)NC -> CCC#N.CN | 53 ± 2 | 277 ± 2
CCC(=N)NC -> C/C=C(/[NH-])[NH2+]C | 217 ± 2 | 320 ± 2
CCC(=N)NC -> CC.CN=C=N | 96 ± 2 | 408 ± 2
CCC(=N)NC -> CC.CNC#N | 81 ± 2 | 444 ± 2
CO/N=C(/C)[C@@H]1C[C@H](C)O1 -> C=CC.CO/N=C(/C)C=O | 46 ± 3 | 253 ± 3
CO/N=C(/C)[C@@H]1C[C@H](C)O1 -> C=C/C(C)=N\OC.CC=O | 24 ± 3 | 279 ± 3
CO/N=C(/C)[C@@H]1C[C@H](C)O1 -> C/C=C/C(O)/C(C)=N\OC | -23 ± 3 | 373 ± 3